Calculated relative energies of isomers, kcal/mol (gas phase, electronic energies; best shapes found; ±0.6 kcal/mol)

isomer,energy
CO[C@@H]1OCS[C@@]1(O)Cl,0.0
COC(OCS)C(=O)Cl,3.5
[CH2-][S+]1OC(OC)C1(O)Cl,43.9

isomer,energy
CC1=C(O)C(=O)C=CC1=O,0.0
C=C1C(=O)C(C)=C(O)C1=O,2.9
C=C1C(=O)CCC(=O)C1=O,15.1
C=C1C(=O)C(=O)C(C)C1=O,16.0
C=C1C(=O)[C@@H]2C[C@]2(O)C1=O,26.6
C=C(C=O)C(=O)C1C=C1O,75.5

isomer,energy
CC[C@@]12CO[C@@](P)(CCO1)C2,0.0
CC[C@@]12CO[C@@H](CO1)[C@@H](P)C2,1.6
CCC1(CO)CC(P)=CCO1,6.1
CCC1(CO)CC(=P)CCO1,8.6
CC/C(=C/O)C/C(P)=C\CO,20.4
C/C=C(\CO)C/C(P)=C\CO,23.4

isomer,energy
CC[C@@]1(C)C[C@H](C)S1,0.0
C/C=C(/C)CC(C)S,4.8
C=C(CC)CC(C)S,6.1
C=CCC(C)(S)CC,7.8